Isomers by computed energy, kcal/mol (electronic energies, gas phase; best shapes found; ±0.6 kcal/mol)

isomer,energy
CC(=S)[C@H](Cl)[C@@H](C)F,0.0
CC(=S)[C@@H](F)[C@H](C)Cl,0.2
C/C(S)=C(\F)C(C)Cl,2.4
C=C(S)[C@@H](F)[C@H](C)Cl,4.7

isomer,energy
CC(C)(C)C(C)(C)[SiH2]S,0.0
C[SiH2]C(C)(S)C(C)(C)C,14.3
C[SiH2]C(CS)C(C)(C)C,15.9